Isomers by computed energy, kcal/mol (gas phase, no zero-point energy; best shapes found; machine-learned potential, ±0.6 kcal/mol)

isomer,energy
N=P(C=O)=C(N)C=O,0
NC1=CONP1C=O,16
N=C1[C@@H]2ONP1[C@@H]2O,31
NC1=P(C=O)=NOC1,52

isomer,energy
O=C(CB(O)O)Cc1cccs1,0
O=C(/C=C1\C=CCS1)CB(O)O,9
O=C1CB(O)O[C@@H]2C=CS[C@H]2C1,16
O=C(C=C=C/C=C\S)CB(O)O,45
C=C=CC(=S)CC(=O)CB(O)O,46

isomer,energy
CC=C=NC(=O)/N=C\C,0
CC#CN1CCN=C1O,6
CC#C/N=C(O)/N=C\C,12
C=C/N=C(/O)NC#CC,17

isomer,energy
O=NC(F)C(=O)CO,0
O=NOCC(=O)CF,6
O=NO/C=C(/O)CF,15
O=NOC/C(O)=C\F,16
O=NOC1(CF)CO1,24

isomer,energy
CO/C(C)=[O+]\c1ccccc1,0
C[C@@H]1[O+]=C2C=CC=C[C@@H]2[C@H]1O,6
C/C(CO)=[O+]/c1ccccc1,12
CC1([OH+]c2ccccc2)CO1,41

isomer,energy
BOPC(C)(/C=N/C)CC,0
BO/P=C(\C)CCCNC,3
BOP[C@@]1(C)CC[C@H]1NC,9